Easiest reactions found, calculated (electronic energies, gas phase; reactants and products apart; closed-shell steps only)

CCO/C(C[SiH3])=C(\C)Cl
- C=C.CC(Cl)C(=O)C[SiH3]: reaction energy 5 ± 1 kcal/mol, barrier 43 ± 1 kcal/mol
- C=C=C(C)Cl.CCO[SiH3]: reaction energy 11 ± 1 kcal/mol, barrier 52 ± 1 kcal/mol
- CCC(C)(Cl)C(=O)C[SiH3]: reaction energy -23 ± 1 kcal/mol, barrier 71 ± 1 kcal/mol
- CC(Cl)=C=C[SiH3].CCO: reaction energy 30 ± 1 kcal/mol, barrier 72 ± 1 kcal/mol
- C/C=C(/C[SiH2]Cl)OCC: reaction energy -37 ± 1 kcal/mol, barrier 73 ± 1 kcal/mol

FC1(C2COC2)CCCC1
- C1=C(C2COC2)CCC1.F: reaction energy 15 ± 1 kcal/mol, barrier 54 ± 1 kcal/mol
- FC1([C-]2C[OH+]C2)CCCC1: reaction energy 81 ± 1 kcal/mol, barrier 85 ± 1 kcal/mol

N#CN1[C@@H](Br)[C@H]1N
- Br.N#C/N=C/C=N: reaction energy 0 ± 1 kcal/mol, barrier 10 ± 1 kcal/mol

COCOC(=O)OSC
- C=S.COCOC(=O)O: reaction energy 5 ± 1 kcal/mol, barrier 38 ± 1 kcal/mol
- C=O.COC(=O)OSC: reaction energy 14 ± 1 kcal/mol, barrier 82 ± 1 kcal/mol
- CSOC1(O)COCO1: reaction energy 5 ± 1 kcal/mol, barrier 86 ± 1 kcal/mol
- CSOC(=O)COCO: reaction energy 1 ± 1 kcal/mol, barrier 99 ± 1 kcal/mol

C/N=C/C(=O)Br.CN1CC1=N
- C/N=C/C(O)(Br)/N=C1\CN1C: reaction energy -13 ± 1 kcal/mol, barrier 34 ± 1 kcal/mol

C=C1CCC1(CC)N=N
- CCC1=C(C)CC1.N#N: reaction energy -53 ± 1 kcal/mol, barrier 14 ± 1 kcal/mol
- C#CCC/C(CC)=N\N: reaction energy 3 ± 1 kcal/mol, barrier 68 ± 1 kcal/mol

N[C@]1(CO)N2CC[C@]1(F)OC2
- NC1(CO)C(F)=CCN1CO: reaction energy 7 ± 1 kcal/mol, barrier 69 ± 1 kcal/mol
- NCOC1(F)CCN=C1CO: reaction energy -6 ± 1 kcal/mol, barrier 73 ± 1 kcal/mol
- [NH3+][C-](CO)C1(F)CCN=CO1: reaction energy 39 ± 1 kcal/mol, barrier 73 ± 1 kcal/mol
- N[C@]1(O)CN2CC[C@]1(F)OC2: reaction energy -14 ± 1 kcal/mol, barrier 82 ± 1 kcal/mol
- C=O.N[C@@H]1N2CC[C@]1(F)OC2: reaction energy 21 ± 1 kcal/mol, barrier 99 ± 1 kcal/mol
- N[C@@]12C[C@H]3C[C@]1(F)OCN32.O: reaction energy 13 ± 1 kcal/mol, barrier 103 ± 2 kcal/mol

C=NCC(C)F
- C=CCN=C.F: reaction energy 18 ± 1 kcal/mol, barrier 61 ± 1 kcal/mol
- C=N/C=C/C.F: reaction energy 11 ± 1 kcal/mol, barrier 62 ± 1 kcal/mol
- C=CF.C=NC: reaction energy 29 ± 1 kcal/mol, barrier 63 ± 1 kcal/mol
- C=C(F)CNC: reaction energy 6 ± 1 kcal/mol, barrier 71 ± 1 kcal/mol
- C=C(C)F.C=N: reaction energy 20 ± 1 kcal/mol, barrier 72 ± 1 kcal/mol
- CC1CN1CF: reaction energy 11 ± 1 kcal/mol, barrier 73 ± 1 kcal/mol
- [CH]NCC(C)F: reaction energy 35 ± 1 kcal/mol, barrier 83 ± 1 kcal/mol
- FC1CCNC1: reaction energy -11 ± 1 kcal/mol, barrier 98 ± 1 kcal/mol

C=C(CCl)CC(=O)NC
- C=C(CCl)C/C(O)=N\C: reaction energy 14 ± 1 kcal/mol, barrier 46 ± 1 kcal/mol
- C=C(C)CCl.CN=C=O: reaction energy 18 ± 1 kcal/mol, barrier 59 ± 1 kcal/mol
- C=C(/C=C(/O)NC)CCl: reaction energy 22 ± 1 kcal/mol, barrier 61 ± 1 kcal/mol
- CNC1C/C(=C\Cl)CO1: reaction energy 21 ± 1 kcal/mol, barrier 93 ± 1 kcal/mol

CCCC(F)OC(=N)O
- CCCC(F)OC(N)=O: reaction energy -19 ± 1 kcal/mol, barrier 35 ± 1 kcal/mol
- CCCC(O)F.N=C=O: reaction energy 1 ± 1 kcal/mol, barrier 46 ± 1 kcal/mol
- CC/C=C\F.NC(=O)O: reaction energy 2 ± 1 kcal/mol, barrier 54 ± 1 kcal/mol
- CC/C=C\OC(=N)O.F: reaction energy 20 ± 1 kcal/mol, barrier 56 ± 1 kcal/mol
- CCCC(F)OC#N.O: reaction energy 27 ± 1 kcal/mol, barrier 74 ± 1 kcal/mol
- CCCC(O)F.N#CO: reaction energy 26 ± 1 kcal/mol, barrier 76 ± 1 kcal/mol

CC[C@H](N)[C@]1(Br)C=C1C
- Br.C=C1C=C1C(N)CC: reaction energy 31 ± 1 kcal/mol, barrier 29 ± 1 kcal/mol
- CC1=C(Br)C1.CCC=N: reaction energy 28 ± 1 kcal/mol, barrier 58 ± 1 kcal/mol
- CC1C=C1Br.CCC=N: reaction energy 32 ± 1 kcal/mol, barrier 65 ± 1 kcal/mol
- CC=C=C(Br)C(N)CC: reaction energy -11 ± 1 kcal/mol, barrier 91 ± 2 kcal/mol

O=C(C#CF)C#CS
- O=C(C#CF)C=C=S: reaction energy -20 ± 1 kcal/mol, barrier 45 ± 1 kcal/mol
- O=C(F)C#CC#CS: reaction energy -36 ± 1 kcal/mol, barrier 57 ± 1 kcal/mol
- O=C(S)C#CC#CF: reaction energy -11 ± 1 kcal/mol, barrier 73 ± 1 kcal/mol